Easiest reactions found, calculated (gas phase, electronic energies; reactants and products apart; machine-learned potential)

product, barrier, reaction energy (kJ/mol)

From C=C=C=C(C=C)OC=C
C=CC#CC(=C)CC=O	129 ± 2	-97 ± 2
C=COC1=CCCC#C1	177 ± 2	69 ± 2
C=C=C=C=CCCC=O	189 ± 2	-22 ± 2
C=C[C@]12C#CCC[C@H]1O2	209 ± 2	76 ± 2
C=C=O.C=CC#CC=C	221 ± 2	-4 ± 2

---

From [BH3-][SH+]CB(O)O
BSCB(O)O.[H][H]	119 ± 2	4 ± 2
O[BH-]1C[SH+][BH2-][OH+]1	248 ± 2	47 ± 2
OB1CO1.[BH3-][SH2+]	390 ± 2	270 ± 2

---

From C/N=C1\OC1Cl.C=CC1CC1=O
C=C[C@H]1C[C@H]1O[C@]1(N=C)O[C@H]1Cl	145 ± 4	-114 ± 4

---

From C=C(C)OC(C=O)CC
C=C1C[C@H](O)[C@H](CC)O1	176 ± 2	-37 ± 2
CC/C=C/OCC(C)=O	188 ± 2	10 ± 2
CC[C@H]1O[C@H](C)CC1=O	223 ± 2	-82 ± 2
CC(C)=O.CCC=C=O	270 ± 2	19 ± 2
C=C=C.CCC(O)C=O	363 ± 2	136 ± 2
C=C(C)O.CCC=C=O	363 ± 2	65 ± 2

---

From N[C@H]1C2=CS[C@@H]2N1P
NC1C(C=S)=CN1P	26 ± 2	-127 ± 2
N/C=C(C=S)\C=N/P	92 ± 9	-194 ± 2
N=CN(P)C1C=CS1	170 ± 2	-156 ± 3

---

From C1=COCCC1.O=C1[C@H]2[C@@H](F)[C@@H]12
O[C@]1([C@H]2C=CCCO2)[C@H]2[C@@H](F)[C@H]21	160 ± 4	-64 ± 4
F[C@H]1[C@H]2[C@H](O[C@H]3C=CCCO3)[C@@H]12	181 ± 4	-27 ± 4
F[C@H]1C2=C(O[C@@H]3CCCCO3)[C@H]21	221 ± 4	82 ± 4
O=C=C[C@H](F)C[C@H]1CC=COC1	243 ± 4	-191 ± 4